Computed reactant, transition state and product (electronic energies, gas phase; ±1.2 kJ/mol)

C=C[C@]12O[C@H]1[C@@H]2O → C=CC(=O)/C=C\O

13
reactant, positions in Å
C -2.288 -0.027 0.594
C -1.124 -0.524 0.174
C 0.124 0.197 0.278
O 0.285 1.576 0.655
C 0.913 1.081 -0.543
C 1.585 -0.084 0.126
O 1.855 -1.203 -0.653
H -2.341 0.953 1.045
H -3.200 -0.593 0.485
H -1.052 -1.512 -0.263
H 0.777 1.491 -1.526
H 2.250 0.101 0.964
H 2.759 -1.145 -0.966

13
transition state, 104 kJ/mol above the reactant
C -2.207 -0.171 0.653
C -1.053 -0.457 0.051
C 0.084 0.461 0.158
O 0.071 1.635 0.726
C 1.106 0.933 -0.797
C 1.633 -0.045 0.109
O 1.744 -1.353 -0.355
H -2.315 0.743 1.221
H -3.054 -0.836 0.581
H -0.899 -1.367 -0.509
H 1.339 1.937 -1.119
H 2.265 0.166 0.963
H 1.826 -1.335 -1.310

13
product, -254 kJ/mol relative to the reactant
C -2.189 -0.398 0.118
C -0.976 -0.162 -0.384
C -0.177 1.022 0.059
O -0.734 2.035 0.443
C 1.290 0.940 -0.001
C 2.035 -0.176 0.062
O 1.626 -1.451 0.210
H -2.603 0.268 0.862
H -2.781 -1.241 -0.204
H -0.548 -0.811 -1.140
H 1.812 1.885 -0.024
H 3.114 -0.121 0.017
H 0.675 -1.479 0.355

Changing bonds at start, saddle and product (Å; atoms numbered as listed): C3–C6 1.49, 1.63, 2.51; O4–C5 1.44, 1.97, 2.34